Computed barriers and reaction energies (electronic energies, gas phase; reactants and products apart; closed-shell steps only; from a machine-learned potential, ±0.03 eV)

C=N/C(C=[O:1])=C/[CH2:2]SC → C=NC(=C/[OH:1])/C=[CH:2]/SC ([1,5] hydrogen shift): broken C2–H3; formed O1–H3; Ea = 1.37 eV, ΔE = 0.16 eV

C=N/[C:1](C=O)=C/[CH2:2][S:3][CH3:4] → C=N[CH:1](C=O)C=[CH2:2].[S:3]=[CH2:4] (fragmentation): broken C2–S3, C4–H5; formed C1–H5; Ea = 2.16 eV, ΔE = 1.42 eV

---

C/[CH:1]=[N:2]/[O:3]/C(OCF)=[CH:4]\C → C[C:1]#[N:2].C[CH2:4]C(OCF)=[O:3] (fragmentation): broken C1–H5, N2–O3; formed C4–H5; Ea = 0.71 eV, ΔE = -2.55 eV

---

C[C@H]1[C@H]2N1C[CH2:3][C@H:1]2[F:2] → C[C@H]1[C@H]2N1C[CH:3]=[CH:1]2.[FH:2] (loss of hydrogen fluoride): broken C1–F2, C3–H4; formed F2–H4; Ea = 2.62 eV, ΔE = 0.56 eV

C[C@H:1]1[C@@H]2[C@H](F)C[CH2:2][N:3]21 → C[CH2:1][C@@H]1[C@H](F)C[CH:2]=[N:3]1 (rearrangement): broken C1–N3, C2–H4; formed C1–H4; Ea = 2.80 eV, ΔE = -0.77 eV

F[C@@H]1CC[N:3]2[C@@H]1[C@@H:2]2[CH3:1] → F[C@@H]1CC[NH:3][C@@H]1[CH:2]=[CH2:1] (rearrangement): broken C1–H4, C2–N3; formed N3–H4; Ea = 3.08 eV, ΔE = -0.23 eV

---

C/[CH:1]=N/C(F)=[O:2].ClC1C[BH:3]N1 → C[CH2:1]/N=C(/F)[O:2][B:3]1CC(Cl)N1 (addition): broken B3–H4; formed C1–H4, O2–B3; Ea = 0.57 eV, ΔE = -1.68 eV

C/C=N/[C:1](F)=[O:2].ClC1C[BH:3]N1 → C/C=N/[C@@H:1](F)[O:2][B:3]1C[C@@H](Cl)N1 (addition): broken B3–H4; formed C1–H4, O2–B3; Ea = 1.18 eV, ΔE = -1.63 eV

C/C=N/[C:1](F)=[O:2].ClC1CB[NH:3]1 → C/C=N/[C@@:1](F)([OH:2])[N:3]1BC[C@H]1Cl (addition): broken N3–H4; formed C1–N3, O2–H4; Ea = 2.11 eV, ΔE = -0.28 eV